Calculated reactions, lowest barriers found (gas phase, no zero-point energy; products apart; machine-learned potential)

reaction, barrier, reaction energy (kJ/mol)
Cl[C@H]1O[C@H]2CC2=CS1>>O=CCl.S=CC1=CC1,156 ± 2,83 ± 2
Cl[C@H]1O[C@H]2CC2=CS1>>C=C1C=CSC(Cl)O1,288 ± 2,-146 ± 2
CC[C@]1(C)C(=O)[C@H]1Cl>>CC/C(C)=C/C(=O)Cl,108 ± 2,-149 ± 2
CC[C@]1(C)C(=O)[C@H]1Cl>>C=C.CC1=C(O)C1Cl,280 ± 2,159 ± 2
FOC1CON1>>F.O=C1CON1,112 ± 9,-361 ± 2
FOC1CON1>>FC1CONO1,117 ± 9,-291 ± 2
FOC1CON1>>O=CNOCF,148 ± 9,-432 ± 2
FOC1CON1>>C=O.N=COF,172 ± 9,-133 ± 2
CN(S)C(C)(C)O>>CC(C)=O.CNS,183 ± 2,41 ± 2
CN(S)C(C)(C)O>>C=[N+]([S-])C(C)(C)O.[H][H],212 ± 2,187 ± 2
CN(S)C(C)(C)O>>C=NC(C)(C)O.S,271 ± 9,23 ± 2
CN(S)C(C)(C)O>>C.CC(=O)N(C)S,335 ± 2,-15 ± 2